Lowest calculated barriers found (gas phase, electronic energies; reactants and products apart; closed-shell steps only)

{
 "reactant": "C=C(C)NCC.S=COC1CO1",
 "reactions_ev": [
  {
   "product": "CC/N=C(/C)CSCOC1CO1",
   "barrier": 1.74,
   "reaction_energy": -0.56,
   "error": 0.04,
   "type": "addition"
  }
 ]
}

---

{
 "reactant": "C/C(=C(\\F)N=N)C(C)C",
 "reactions_ev": [
  {
   "product": "CC(=C=[N+]=[N-])C(C)C.F",
   "barrier": 2.47,
   "reaction_energy": 0.79,
   "error": 0.03,
   "type": "loss of hydrogen fluoride"
  },
  {
   "product": "CC1=C(F)[N-][NH2+]CC1C",
   "barrier": 2.83,
   "reaction_energy": 0.65,
   "error": 0.03
  }
 ]
}

---

{
 "reactant": "C/C(C#CCC(C)(N)S)=C\\O",
 "reactions_ev": [
  {
   "product": "C/C(C#CCC(C)([NH3+])[S-])=C\\O",
   "barrier": 1.3,
   "reaction_energy": 0.8,
   "error": 0.03,
   "type": "[1,3] hydrogen shift"
  },
  {
   "product": "C=C=C/C(C)=C/O.CC(N)=S",
   "barrier": 1.84,
   "reaction_energy": 0.31,
   "error": 0.03
  },
  {
   "product": "C=C=C/C(C)=C/O.CC(=N)S",
   "barrier": 2.39,
   "reaction_energy": 0.74,
   "error": 0.03
  },
  {
   "product": "C[C@@H]1C#CC[C@](C)(N)S[C@H]1O",
   "barrier": 2.93,
   "reaction_energy": 0.25,
   "error": 0.03
  },
  {
   "product": "CC#C/C(C)=C/O.CC(N)=S",
   "barrier": 3.14,
   "reaction_energy": 0.21,
   "error": 0.09
  },
  {
   "product": "CC(=C\\O)/C=C1\\CC(C)(S)N1",
   "barrier": 4.14,
   "reaction_energy": -0.31,
   "error": 0.04
  }
 ]
}

---

{
 "reactant": "NCC1(C(F)=C=C=S)CC1",
 "reactions_ev": [
  {
   "product": "C=C/C(CN)=C(/F)C=C=S",
   "barrier": 2.19,
   "reaction_energy": -0.59,
   "error": 0.09
  },
  {
   "product": "FC1(C=C=S)NCC12CC2",
   "barrier": 2.21,
   "reaction_energy": -0.03,
   "error": 0.03
  },
  {
   "product": "NCC1=C(F)C#CSCC1",
   "barrier": 2.31,
   "reaction_energy": 0.17,
   "error": 0.09,
   "type": "[1,5] shift of a group"
  },
  {
   "product": "CC/C(=C/N)C(F)=C=C=S",
   "barrier": 2.46,
   "reaction_energy": -0.93,
   "error": 0.09
  },
  {
   "product": "CC/C(=C\\N)C(F)=C=C=S",
   "barrier": 2.69,
   "reaction_energy": -0.87,
   "error": 0.09
  },
  {
   "product": "FC#CC=S.NCC1=CC1",
   "barrier": 4.12,
   "reaction_energy": 3.37,
   "error": 0.03
  },
  {
   "product": "C=N.FC(=C=C=S)C1CC1",
   "barrier": 4.43,
   "reaction_energy": 1.02,
   "error": 0.03
  }
 ]
}